Computed reactions and their energies (gas phase, no zero-point energy; relative to the pair in contact; products in contact)

S[C:1]1=[NH+:2]C=CC1.[OH2:3]>>S[C:1]1([OH:3])CC=C[NH2+:2]1
broken O3–H4; formed C1–O3, N2–H4
reaction energy 10.1 ± 0.5 kcal/mol

C1=C[NH+]=[C:1]([SH:2])C1.[OH2:3]>>C1=C[NH+]=[C:1]([OH:3])C1.[SH2:2]
broken C1–S2, O3–H4; formed C1–O3, S2–H4
reaction energy 4.4 ± 0.5 kcal/mol


C[OH:4].O=[S:2]([O-])(=[CH:1]Cl)[Cl:3]>>C[O:4][S:2](=O)(=O)[CH2:1]Cl.[Cl-:3]
broken S2–Cl3, H5–O4; formed C1–H5, S2–O4
reaction energy -22.8 ± 0.6 kcal/mol

C[OH:3].O=[S:2]([O-])(Cl)=[CH:1]Cl>>C[O:3][CH2:1]Cl.O=[S:2]([O-])Cl
broken C1–S2, H4–O3; formed C1–H4, C1–O3
reaction energy -36.9 ± 0.6 kcal/mol

O=S([O-])(Cl)=[CH:1]Cl.[CH3:2][OH:3]>>O=S([O-])(Cl)=[C:1](Cl)[CH3:2].[OH2:3]
broken C1–H4, C2–O3; formed C1–C2, H4–O3
reaction energy -4.3 ± 0.6 kcal/mol


[FH:3].[N-]=[N+:2]=[C-:1]F>>F[CH-:1][F:3].N#[N:2]
broken C1–N2, H4–F3; formed C1–H4, C1–F3
reaction energy -16.0 ± 0.3 kcal/mol

F[C-:1]=[N+]=[N-:2].[FH:3]>>F[CH:1]1N=[N:2]1.[F-:3]
broken H4–F3; formed C1–N2, C1–H4
reaction energy -1.0 ± 0.3 kcal/mol


O=[C:1](COC(F)(F)F)[Cl:2].[O-][N+]([O-])=[CH2:3]>>O=[N+]([O-])[CH2:3][C:1](=O)COC(F)(F)F.[Cl-:2]
broken C1–Cl2; formed C1–C3
reaction energy -37.1 ± 1.0 kcal/mol

C=[N+]([O-])[O-:2].O=C(Cl)[CH2:1]OC(F)(F)F>>C=[N+]([O-])[OH:2].[O-]/C(Cl)=[CH:1]/OC(F)(F)F
broken C1–H3; formed H3–O2
reaction energy 4.4 ± 0.9 kcal/mol